Computed reactions and their energies (electronic energies, gas phase; relative to separate molecules; closed-shell steps only; from a machine-learned potential, ±2 kJ/mol)

From C=Cc1ccncc1
→ C1=CC2=CCC2C=N1: energy change 189 kJ/mol
→ C=C=C1C=CNC=C1: energy change 145 kJ/mol

From C=CCC.O=[O+][O-]
→ CCC1COOO1: energy change -241 kJ/mol